Calculated relative energies of isomers, kcal/mol (gas phase, no zero-point energy; best shapes found; machine-learned potential)

| isomer | energy |
|---|---|
| C=C1CC(C)(Cl)N(C)S1 | 0.0 |
| C=NC(C)(CCl)C(C)=S | 6.3 ± 0.6 |
| C=C1SN(C)C1(C)CCl | 20.0 ± 0.6 |

| isomer | energy |
|---|---|
| O=C(O)Cc1ccc(OC(F)(F)F)[nH]1 | 0.0 |
| OC(O)=Cc1ccc(OC(F)(F)F)[nH]1 | 21.5 ± 1.0 |
| OC1(O)CC2=CC=C(OC(F)(F)F)N21 | 43.1 ± 1.0 |

| isomer | energy |
|---|---|
| CC(C)/C(=C/Cl)NC=O | 0.0 |
| C[C@@H]1C[C@@H](O)[C@@H](Cl)C1=N | 2.2 ± 0.6 |
| C[C@@H]1C[C@@H](O)N/C1=C\Cl | 2.6 ± 0.6 |
| C[C@@H]1C[C@H](O)N/C1=C\Cl | 2.8 ± 0.6 |
| C[C@@H]1CCO[C@@H](Cl)C1=N | 5.2 ± 0.6 |
| C[C@@H]1CCO[C@H](Cl)C1=N | 7.5 ± 0.6 |
| CC(CC=O)/C(N)=C/Cl | 9.0 ± 0.6 |
| C=COC(Cl)/C(N)=C\C | 32.6 ± 0.6 |

| isomer | energy |
|---|---|
| C=CC1=C(S)C(=O)C(O)=C1 | 0.0 |
| C=C=C1CC(=O)C(O)=C1S | 3.7 ± 0.7 |
| C#CC1=C(S)C(=O)C(O)C1 | 12.4 ± 0.7 |
| C=CC1=C([S-])C(=O)C(=[OH+])C1 | 23.1 ± 2.2 |
| C=C=C1CC(O)=C([O-])C1=[SH+] | 23.5 ± 0.7 |
| CC#CCC(=O)C(O)=C=S | 35.8 ± 0.7 |
| C=C=C1CC(=[OH+])C(=O)C1[S-] | 56.1 ± 2.1 |

| isomer | energy |
|---|---|
| CN(C)c1ccc(OC(F)(F)F)[nH]1 | 0.0 |
| CN(C)C1C=CC(OC(F)(F)F)=N1 | 9.7 ± 0.9 |
| C[NH+](C)[c-]1ccc(OC(F)(F)F)n1 | 21.2 ± 0.9 |
| CN1C[C@@]12C=C[C@@H](OC(F)(F)F)N2 | 22.9 ± 0.9 |
| CN(C)c1ccc([OH+]C(F)(F)F)[n-]1 | 74.4 ± 0.9 |

| isomer | energy |
|---|---|
| C=NC1=COCNC1 | 0.0 |
| C=NCC(C=O)N=C | 8.0 ± 0.6 |
| C=NC/C(=C\O)N=C | 9.6 ± 0.6 |
| C1NCC2=NCC2O1 | 10.7 ± 0.6 |
| C=NCOC=C=NC | 33.2 ± 0.6 |
| C[N-]C1=COC[NH+]=C1 | 35.6 ± 0.6 |

| isomer | energy |
|---|---|
| CCC(=N)/C(Cl)=C\C=O | 0.0 |
| CCC(=N)C(Cl)=C=CO | 20.4 ± 0.6 |
| C/C=C(/N)C(Cl)=C=CO | 26.7 ± 0.6 |
| CCC(=[NH2+])C(Cl)=C=C[O-] | 36.8 ± 0.7 |

| isomer | energy |
|---|---|
| COCc1ccc[nH]1 | 0.0 |
| COCC1=NCC=C1 | 14.2 ± 0.6 |
| COCC1C=CC=N1 | 16.0 ± 0.6 |
| CO/C=C1/C=CCN1 | 20.7 ± 0.6 |
| C1=CC2(COC2)NC1 | 29.3 ± 0.6 |

| isomer | energy |
|---|---|
| CCNC(C)(S)CNC | 0.0 |
| CCC(C)(CNC)NS | 6.0 ± 0.6 |
| CC[NH2+]C(C)([S-])CNC | 9.3 ± 0.6 |